Computed reactions and their energies (gas phase, electronic energies; reactants and products apart; ±0.03 eV)

Reactant: C=C(C=O)NC.C=CC(S)CS
Product: C/N=C(/C=O)C[C@@H](C)[C@@H](S)CS
Reaction energy: -0.96 eV

Reactant: C=C(C=O)NC.C=CC(S)CS
Product: C/N=C(/C=O)C[C@@H](C)[C@H](S)CS
Reaction energy: -0.98 eV

Reactant: C=C(C=O)NC.C=CC(S)CS
Product: C=C[C@@H](S)[C@@H](S)C/C(=C\O)NC
Reaction energy: -0.29 eV

* * *

Reactant: N#CC(=O)C1(Cl)CCS1
Product: Cl.N#CC(=O)C1=CCS1
Reaction energy: 0.71 eV

Reactant: N#CC(=O)C1(Cl)CCS1
Product: N#C[C@@]12OCC[C@]1(Cl)S2
Reaction energy: 0.06 eV

Reactant: N#CC(=O)C1(Cl)CCS1
Product: ClC1=CCS1.N=C=C=O
Reaction energy: 2.95 eV

Reactant: N#CC(=O)C1(Cl)CCS1
Product: N#CC1(Cl)CCSC1=O
Reaction energy: -1.06 eV